Isomers, calculated energies in kcal/mol (electronic energies, gas phase; best shapes found; ±0.6 kcal/mol)

C[C@H]1CC[C@@H](C(F)=S)[C@@H](C)[SiH2]1 < C[C@H]1CC/C(=C(\F)S)[C@@H](C)[SiH2]1 < C=C(C(F)=S)C(C)[SiH2]C(C)C < C=C[SiH2]C(C)CC/C=C(/F)S
0.0, 8.4, 14.3, 29.0

O=C(O)C(S)SS < OC(O)=C(S)SS < OC1(O)SSC1S
0.0, 12.7, 19.5